Calculated reactions, lowest barriers found (gas phase, electronic energies; reactants and products apart; closed-shell steps only; machine-learned potential)

From CC(C)=[BH-]C#[O+].NC(Cl)/[S+]=N/[S-]

| product | barrier (kcal/mol) | reaction energy (kcal/mol) | kind |
|---|---|---|---|
| CC(C)BC(=O)NC(Cl)SN=S | 28.4 ± 2.2 | -24.7 ± 2.2 | addition |

---

From COCNC(C)=O

| product | barrier (kcal/mol) | reaction energy (kcal/mol) | kind |
|---|---|---|---|
| COC/N=C(\C)O | 46.5 ± 0.5 | 14.6 ± 0.5 | [1,3] hydrogen shift |
| C=NC(C)=O.CO | 56.6 ± 0.5 | 28.5 ± 0.5 | loss of methanol |
| COCOC(C)=N | 63.8 ± 0.5 | 15.7 ± 0.5 | [1,3] shift of a group |
| C=N.COC(C)=O | 66.4 ± 0.5 | 18.4 ± 0.5 |  |
| C=C(O)NCOC | 67.1 ± 0.5 | 25.5 ± 0.5 | [1,3] hydrogen shift |
| C=C=O.COCN | 77.7 ± 0.5 | 40.5 ± 0.5 | loss of ketene |
| C=O.CNC(C)=O | 78.6 ± 0.5 | 13.4 ± 0.5 | loss of formaldehyde |
| CC1(O)COCN1 | 83.6 ± 0.5 | 8.1 ± 0.5 |  |
| C=O.COC(C)=N | 85.3 ± 0.5 | 29.5 ± 0.5 | loss of formaldehyde |
| C.COCN=C=O | 87.4 ± 0.5 | 17.1 ± 0.5 | loss of methane |
| CO/C=N/C(C)=O.[H][H] | 101.0 ± 0.5 | 29.4 ± 0.5 | loss of hydrogen |

---

From CC1NC(=O)NC1=O

| product | barrier (kcal/mol) | reaction energy (kcal/mol) | kind |
|---|---|---|---|
| CC1NC(O)=NC1=O | 54.9 ± 0.6 | 18.1 ± 0.6 | [1,3] hydrogen shift |
| CC1N=C(O)NC1=O | 56.2 ± 0.6 | 15.9 ± 0.6 | [1,3] hydrogen shift |
| CC1NC(=O)N=C1O | 57.0 ± 0.6 | 16.1 ± 0.6 | [1,3] hydrogen shift |
| Cc1[nH]c(=O)[nH]c1O | 81.2 ± 0.6 | 22.9 ± 0.6 | [1,3] hydrogen shift |
| CC(N=C=O)C(N)=O | 81.4 ± 0.6 | 15.9 ± 0.6 |  |
| C=CC(=O)NC(N)=O | 87.4 ± 0.6 | 21.6 ± 0.6 |  |
| CC(N)C(=O)N=C=O | 87.8 ± 0.6 | 26.2 ± 0.6 |  |
| CC(=C=O)NC(N)=O | 89.8 ± 0.6 | 37.7 ± 0.6 |  |
| CCNC(=O)N=C=O | 110.2 ± 0.6 | 15.5 ± 0.6 |  |

---

From Cc1ccc(CC(=O)NCCC#N)cc1

| product | barrier (kcal/mol) | reaction energy (kcal/mol) | kind |
|---|---|---|---|
| CC1=C[C@H]2[C@H](C=C1)CC(=O)N2CCC#N | 85.4 ± 1.1 | 26.1 ± 1.1 |  |
| Cc1ccc(C)cc1.N#CCCN=C=O | 88.5 ± 1.1 | 22.5 ± 1.1 |  |
| C=NC(=O)Cc1ccc(C)cc1.CC#N | 108.2 ± 1.1 | 33.9 ± 1.1 |  |

---

From O=C1SC2OCN=C12

| product | barrier (kcal/mol) | reaction energy (kcal/mol) | kind |
|---|---|---|---|
| C=NC1(C=O)SC1=O | 24.0 ± 0.6 | 6.0 ± 0.6 |  |
| O=C(S)c1cocn1 | 45.8 ± 0.7 | -31.6 ± 0.6 |  |
| C1=COCN=1.O=C=S | 46.2 ± 0.6 | 50.4 ± 2.1 | retro-[2+2] cycloaddition |
| O=C=C=NCOC=S | 50.7 ± 0.6 | 36.8 ± 0.6 |  |

---

From COC(=O)C1NC(=O)NC1=O

| product | barrier (kcal/mol) | reaction energy (kcal/mol) | kind |
|---|---|---|---|
| COC(=O)C1NC(O)=NC1=O | 54.5 ± 0.8 | 16.2 ± 0.8 | [1,3] hydrogen shift |
| COC(=O)C1N=C(O)NC1=O | 57.3 ± 0.8 | 16.6 ± 0.8 | [1,3] hydrogen shift |
| COC(=O)C1NC(=O)N=C1O | 59.1 ± 0.8 | 16.2 ± 0.8 | [1,3] hydrogen shift |
| COC(=O)c1[nH]c(=O)[nH]c1O | 74.8 ± 0.8 | 8.0 ± 0.8 | [1,3] hydrogen shift |
| COC(=O)C(N=C=O)C(N)=O | 83.9 ± 0.8 | 14.8 ± 0.8 |  |
| COC(=O)C(N)C(=O)N=C=O | 88.1 ± 0.8 | 24.6 ± 0.8 |  |

---

From CCCNC(=O)C[SiH3]

| product | barrier (kcal/mol) | reaction energy (kcal/mol) | kind |
|---|---|---|---|
| CCC/N=C(/O)C[SiH3] | 45.1 ± 0.6 | 13.2 ± 0.6 | [1,3] hydrogen shift |
| CCCN/C(O)=C/[SiH3] | 59.2 ± 0.6 | 20.8 ± 0.6 | [1,3] hydrogen shift |
| C=CC.N=C(O)C[SiH3] | 65.0 ± 0.6 | 31.1 ± 0.6 | loss of propene |
| CCCN=C=O.C[SiH3] | 84.7 ± 0.6 | 16.5 ± 0.6 |  |
| C=NC(=O)C[SiH3].CC | 99.2 ± 0.6 | 32.1 ± 0.6 | loss of ethane |

---

From O=C(CC(F)(F)F)NCc1ccco1

| product | barrier (kcal/mol) | reaction energy (kcal/mol) | kind |
|---|---|---|---|
| O/C(=C/C(F)(F)F)NCc1ccco1 | 60.1 ± 1.0 | 22.7 ± 1.0 | [1,3] hydrogen shift |
| C=NC(=O)CC(F)(F)F.c1ccoc1 | 77.0 ± 1.0 | 36.4 ± 1.0 |  |
| CC(F)(F)F.O=C=NCc1ccco1 | 85.1 ± 1.0 | 14.1 ± 1.0 |  |
| FC(F)(F)/C=C1/NC[C@H]2OC=C[C@@H]2O1 | 86.1 ± 1.0 | 42.9 ± 1.0 |  |